Calculated reactions (gas phase, electronic energies; reactants and products apart)

C/C(N=[CH2:1])=[CH:2]\Br>>CC1=N[CH2:1][CH:2]1Br
formed C1–C2
reaction energy -1.2 ± 0.4 kcal/mol, Ea = 32.2 ± 0.4 kcal/mol

CC1=C[CH:1](C)[C:2](=O)[S:3][N:4]1C>>CC(/C=[CH:1]/C)=[N:4]\C.O=[C:2]=[S:3]
broken C1–C2, S3–N4
reaction energy -5.1 ± 0.7 kcal/mol, Ea = 33.9 ± 0.7 kcal/mol

CC1=CC(C)C(=[O:1])[S:2][N:3]1[CH3:4]>>C/C(=C/C(C)C([OH:1])=[S:2])[N:3]=[CH2:4]
broken S2–N3, C4–H5; formed O1–H5
reaction energy 5.8 ± 0.7 kcal/mol, Ea = 55.7 ± 0.7 kcal/mol

CC1[CH:2]=C([CH3:1])N(C)S[C:3]1=[O:4]>>C[C@@H]1[C@H:2]2C(=[CH2:1])N(C)S[C@@:3]12[OH:4]
broken C1–H5; formed C2–C3, O4–H5
reaction energy 27.8 ± 0.7 kcal/mol, Ea = 82.8 ± 0.7 kcal/mol

C=C1CC[C:2]1=[O:3].Nc1ncn([OH:1])n1>>C=C1CC[C:2]1([O:1]n1cnc(N)n1)[OH:3]
broken O1–H4; formed O1–C2, H4–O3
reaction energy -13.0 ± 0.9 kcal/mol, Ea = 27.1 ± 0.9 kcal/mol

Nc1ncn([OH:1])n1.O=C1CC[C:3]1=[CH2:2]>>Nc1ncn([O:1][C:3]2([CH3:2])CCC2=O)n1
broken O1–H4; formed O1–C3, H4–C2
reaction energy -21.5 ± 0.9 kcal/mol, Ea = 36.2 ± 0.9 kcal/mol